Computed reactions, easiest found (electronic energies, gas phase; products apart; from a machine-learned potential)

{"reactant": "N[C@@](O)(S)[C@@H](O)C#CO", "reactions_kcal_mol": [{"product": "[NH3+][C@@](O)([S-])[C@@H](O)C#CO", "reaction_energy": 14, "barrier": 30, "error": 1, "type": "[1,3] hydrogen shift"}, {"product": "NC(=S)C(O)C#CO.O", "reaction_energy": 0, "barrier": 36, "error": 1, "type": "loss of water"}, {"product": "NC(O)=S.OC=C=CO", "reaction_energy": -11, "barrier": 40, "error": 1}, {"product": "N=C(O)S.OC=C=CO", "reaction_energy": 3, "barrier": 51, "error": 1}, {"product": "N=C(S)C(O)C#CO.O", "reaction_energy": 13, "barrier": 56, "error": 1, "type": "loss of water"}, {"product": "N[C@@]1(O)SC(O)=C[C@@H]1O", "reaction_energy": -43, "barrier": 58, "error": 2}, {"product": "N[C@@](O)(S)[C@@H](O)C=C=O", "reaction_energy": -31, "barrier": 63, "error": 1}]}